Calculated start, saddle point and product (electronic energies, gas phase; from a machine-learned potential, ±2 kJ/mol)

C[C@H]1N=C[C@H](F)CO1 → CC1N=CC=CO1.F (loss of hydrogen fluoride)

Start (Å)
C -1.3 -0.4 -1.9
C -0.2 -0.6 -0.8
N 0.8 0.5 -0.9
C 1.2 1.1 0.1
C 0.7 0.8 1.5
F 1.7 0.9 2.4
C 0.1 -0.6 1.5
O -0.9 -0.6 0.4
H -1.8 0.6 -1.7
H -2.0 -1.2 -1.8
H -0.8 -0.4 -2.9
H 0.3 -1.5 -1.0
H 1.9 1.9 0.0
H -0.1 1.5 1.8
H 0.8 -1.3 1.4
H -0.5 -0.8 2.4

Saddle point (Å), 270 kJ/mol above the start
C -1.1 -0.7 -2.0
C -0.2 -0.4 -0.8
N 0.5 0.8 -0.9
C 0.9 1.4 0.2
C 0.6 0.8 1.5
F 2.0 -0.6 1.5
C -0.4 -0.2 1.5
O -1.1 -0.4 0.4
H -1.8 0.1 -2.1
H -1.6 -1.6 -1.9
H -0.5 -0.7 -2.9
H 0.5 -1.2 -0.7
H 1.4 2.3 0.1
H 1.0 1.2 2.4
H 0.7 -0.9 1.6
H -1.0 -0.3 2.4

Product (Å), +3 kJ/mol from the start
C -1.1 -0.6 -2.0
C -0.3 -0.3 -0.8
N 0.4 1.0 -0.9
C 0.8 1.5 0.2
C 0.5 0.9 1.5
F 2.3 -1.7 1.6
C -0.6 0.1 1.5
O -1.2 -0.4 0.4
H -1.9 0.2 -2.1
H -1.6 -1.6 -1.9
H -0.5 -0.6 -2.9
H 0.5 -1.1 -0.6
H 1.4 2.4 0.1
H 0.9 1.2 2.4
H 1.7 -0.9 1.6
H -1.1 -0.3 2.4

Changing bonds at start, saddle and product (Å; atoms numbered as listed): C5–F6 1.39, 1.96, 3.09; C7–H15 1.10, 1.29, 2.48; F6–H15 2.57, 1.36, 0.93